Calculated relative energies of isomers, kcal/mol (gas phase, no zero-point energy; best shapes found; ±0.5 kcal/mol)

isomer,energy
CC(C)(C)CP(C)(C)=O,0.0
C=P(C)(O)CC(C)(C)C,37.7
CC(C)(C)C=P(C)(C)O,38.5
CC1(C)CP(C)(C)(O)C1,46.5

isomer,energy
CSC(C)SC(C)=O,0.0
CSC(C)OC(C)=S,10.2
C=C(O)SC(C)SC,19.9

isomer,energy
C=C1C=CC=C(C=O)C1(C)C,0.0
C=C1CC=CC(=C=O)C1(C)C,7.8
CC1(C)C(=C=O)C=C[C@@H]2C[C@@H]21,12.8
C=C/C=C1/C(=O)C(=C)C1(C)C,24.5
CC1(C)[C@@]23CC=C[C@@]12C(=O)C3,26.2

isomer,energy
N[C@@H](O)[C@H](O)C=O,0.0
N[C@H]1O[C@H](O)[C@H]1O,12.9
OC1[C@H](O)N[C@H]1O,15.1

isomer,energy
CCC(=O)N[SiH](N)Cl,0.0
CCC(=N)O[SiH](N)Cl,2.1
CC[C]N[Si](N)(O)Cl,17.1

isomer,energy
C[SiH]1NCC1(C)C,0.0
C=C(C)CN[SiH2]C,5.6
C[SiH2]C(C)(C)C=N,13.4
C/[SiH]=N\CC(C)C,24.5